Easiest reactions found, calculated (gas phase, electronic energies; products in contact)

reaction, reaction energy, barrier (kcal/mol)
C=N/C(=C/N)CN -> NCC1=NCC1N | 5.0 ± 0.5 | 33.2 ± 0.5
C=N/C(=C/N)CN -> N/C=C1\CNCN1 | -5.7 ± 0.5 | 55.9 ± 0.5
N/C=C\C1CO1 -> N=C/C=C\CO | -12.1 ± 0.4 | 19.3 ± 0.4
N/C=C\C1CO1 -> CO/C=C\C=N | -5.6 ± 0.4 | 52.3 ± 2.0
C=C(P)/N=N\Cl -> C=C(P)[N+]#N.[Cl-] | 5.3 ± 0.4 | 11.4 ± 0.4